Isomers, calculated energies in eV (gas phase, no zero-point energy; best shapes found)

| isomer | energy |
|---|---|
| CONC(=S)ONC(=N)OC | 0.00 |
| CO/N=C(\S)ONC(=N)OC | 0.16 ± 0.03 |
| CO/N=C(\[S-])O/[NH+]=C(\N)OC | 0.72 ± 0.03 |

| isomer | energy |
|---|---|
| C#CP(CC)NC | 0.00 |
| C[NH+]1[C-]2CCCP21 | 1.20 ± 0.02 |
| CCP1#CCCN1 | 1.52 ± 0.02 |
| CCP12=[C-]C1[NH+]2C | 2.08 ± 0.02 |

| isomer | energy |
|---|---|
| C=C[SiH2]CCC | 0.00 |
| CCC1CC[SiH2]1 | 0.07 ± 0.02 |
| CC/C=C\C[SiH3] | 0.22 ± 0.02 |
| C=CC([SiH3])CC | 0.31 ± 0.02 |
| CC[C@H]1[SiH2][C@@H]1C | 0.67 ± 0.02 |

| isomer | energy |
|---|---|
| O=C1C=NNSN1 | 0.00 |
| OC1=NSNN=C1 | 0.30 ± 0.02 |
| NC(=O)/C=N\N=S | 0.36 ± 0.02 |
| N=C(O)/C=N\N=S | 0.84 ± 0.02 |
| [O-]C1=CN=NS[NH2+]1 | 1.31 ± 0.02 |
| O=C1C=NN[NH+]1[S-] | 1.46 ± 0.02 |
| [O-]C1=NS[NH2+]N=C1 | 1.52 ± 0.02 |
| OC1=C=NNSN1 | 2.33 ± 0.02 |

| isomer | energy |
|---|---|
| O=C1/N=C\C=C/CC(=S)C1=S | 0.00 |
| C=CC1C=NC(=O)C(=C=S)S1 | 0.01 ± 0.03 |
| O=C1/N=C\C=C\CC(=S)C1=S | 0.63 ± 0.03 |
| C=C1C(=S)C2=C(O)N=CC1S2 | 1.03 ± 0.03 |
| S=C=C1SC12N=CC=CCO2 | 1.37 ± 0.03 |
| C=C/C=C\N=C(\[O-])C(=S)C#[S+] | 1.48 ± 0.09 |
| S=C1C2=C3N=C[C@H](S2)[C@H]1CO3 | 1.69 ± 0.03 |
| S=C1C[C@H]2OC3=C1S[C@@H]2C=N3 | 1.77 ± 0.03 |

| isomer | energy |
|---|---|
| CNSC(N)=O | 0.00 |
| CNOC(N)=S | 1.54 ± 0.02 |
| CNOC(=N)S | 2.08 ± 0.02 |